[1,3] hydrogen shift, calculated barrier and reaction energy (electronic energies, gas phase; closed-shell steps only; ±0.7 kcal/mol)

barrier, reaction energy in kcal/mol
- C=C(C)NC(=S)NS(C)=O → C=C(C)N/C([S-])=N/[S+](C)O: 34, 5
- C#CCNC(=S)Nc1ccc(OC)cc1 → C#CCN/C(S)=N\c1ccc(OC)cc1: 37, 15
- CC(C)(C)NC(N)=S → CC(C)(C)/N=C(\N)S: 37, 16
- C=C(C)NC(=S)NOC(F)(F)F → C=C(C)/N=C(/S)NOC(F)(F)F: 38, 12
- NC(=S)NCc1ccccc1 → N/C(S)=N\Cc1ccccc1: 40, 16
- ONC(=S)Nc1ccco1 → O/N=C(\[S-])[NH2+]c1ccco1: 46, 26
- CC(C)(C)NC(=S)NS → CC(C)(C)/N=C(\[S-])[NH2+]S: 47, 31
- S=C(NS)NC1CCC1 → [S-]/C(=N\C1CCC1)[NH2+]S: 49, 32
- C[C@@H]1CC(N)(N)[C@H]1Cl → C[C@@H]1C[C@](N)([NH3+])[C-]1Cl: 67, 62
- CC(=O)CNC(=S)NCF → C/C(O)=C\NC(=S)NCF: 68, 12